CC(=O)C1=CC(=O)NC1=O with 6 partners: lowest calculated barriers found (gas phase, no zero-point energy; relative to separate molecules; ±0.8 kcal/mol)

| partner | products | barrier (kcal/mol) | reaction energy (kcal/mol) |
|---|---|---|---|
| hydrogen chloride | C/C(O)=C1\C(=O)NC(=O)C1Cl | 11.6 | -13.1 |
| 1,3-butadiene | C=C[C@H]1C[C@@H]2C(=O)NC(=O)C2=C(C)O1 | 15.5 | -31.5 |
| hydrogen cyanide | CC1=C2C(=O)NC(=O)C2N=CO1 | 24.6 | -15.7 |
| hydrazine | CC(=O)C1=CC(=O)NC1(O)NN | 31.3 | -6.8 |
| hydroxylamine | CC(=O)C1=CC(=O)NC1(O)ON | 39.7 | -5.7 |
| methanol | COC1(O)C=C(C(C)=O)C(=O)N1 | 40.0 | -2.5 |